Loss of formic acid, calculated (gas phase, electronic energies; products apart; closed-shell steps only; machine-learned potential)

(reaction energy, barrier; kJ/mol)
C/C=C(\N=O)OC=O | CC#CN=O.O=CO | 148 ± 2 | 263 ± 2
C#CCN(C)OC=O | C#CCN=C.O=CO | -88 ± 2 | 172 ± 2
C#CCN(C)OC=O | C#C/C=N/C.O=CO | -99 ± 2 | 171 ± 2
N=C/C=C/C(O)O | C=CC=N.O=CO | 5 ± 2 | 321 ± 9
C/C=C(\C)C(C)OCO | C/C=C(\C)CC.O=CO | -32 ± 2 | 183 ± 2
C#CCN(C)OC=O | C#C/C=N\C.O=CO | -100 ± 2 | 170 ± 2
C=C(Cl)C(=C)OCO | C=C=C(C)Cl.O=CO | 24 ± 2 | 249 ± 2
C=C=C(CS)NOCO | C=CC(=N)CS.O=CO | -253 ± 3 | 123 ± 3
OCOC1(O)C=CO1 | O=CO.OC1=CCO1 | -15 ± 1 | 213 ± 1
C=C/C(O)=C\C(O)O | C=CC(=C)O.O=CO | -2 ± 1 | 274 ± 1
CC(Cl)=C=NP(C)C(O)O | C/P=N\C=C(\C)Cl.O=CO | -32 ± 3 | 156 ± 3